[1,3] hydrogen shift, calculated reaction energy and barrier (electronic energies, gas phase; closed-shell steps only)

reaction energy, barrier in kcal/mol
CC(=O)OC1=CC(C(F)(F)F)C1 → C=C(O)OC1=CC(C(F)(F)F)C1: 26.7 ± 0.8, 76.0 ± 0.8
CS(=O)C1=CC([SiH3])C1 → [CH2-][S+](O)C1=CC([SiH3])C1: 27.3 ± 0.6, 50.8 ± 0.6
O=C1C=C(F)SC1 → Oc1csc(F)c1: 4.6 ± 0.5, 66.0 ± 0.5
CC(=O)OC1C=C(N)C1 → C=C(O)OC1C=C(N)C1: 25.4 ± 0.6, 73.3 ± 0.6
NCC(=S)C(=O)NN → NCC(=S)/C(O)=N\N: 13.8 ± 0.6, 52.0 ± 0.6
CC1(C)CC=C(N)C1=N → CC1(C)CCC(=N)C1=N: 4.1 ± 0.6, 79.8 ± 0.6
CN(C)C1C=C(S(C)=O)C1 → [CH2-][S+](O)C1=CC(N(C)C)C1: 27.5 ± 0.7, 51.4 ± 0.7
NC(=O)C1C=C(Br)C1 → N=C(O)C1C=C(Br)C1: 11.3 ± 0.6, 46.1 ± 0.6
CO/C(C)=C(\C)C(C)=S → C=C(S)/C(C)=C(\C)OC: 4.5 ± 0.6, 54.6 ± 0.6
NC1=CCC1 → N=C1CCC1: -4.7 ± 0.3, 77.8 ± 0.4
CN1OC(F)NC1=O → CN1OC(F)N=C1O: 13.4 ± 0.6, 56.9 ± 0.6
CS(=O)(=O)C1C=CC1 → C=S(=O)(O)C1C=CC1: 45.1 ± 0.6, 62.7 ± 0.6
CC(=O)CC1C=C(Cl)C1 → C=C(O)CC1C=C(Cl)C1: 11.7 ± 0.6, 70.1 ± 0.6
C=C(CBr)C(N)=O → C=C(CBr)C(=N)O: 11.4 ± 0.5, 45.6 ± 0.5
CC(=O)NC1=CC(CO)C1 → C/C(O)=N\C1=CC(CO)C1: 12.1 ± 0.7, 44.5 ± 0.7
BC=C=O → B=CC=O: 30.8 ± 0.3, 38.7 ± 0.3
C=C(N)C(C)C(C)C → CC(=N)C(C)C(C)C: -4.8 ± 0.6, 61.2 ± 0.6
CSC=C=C=C(C)CC=O → CSC=C=C=C(C)/C=C/O: 5.4 ± 0.7, 67.1 ± 0.7
NC(=O)C1C=C(c2ccco2)C1 → N=C(O)C1C=C(c2ccco2)C1: 11.2 ± 0.8, 47.8 ± 0.8
N#CC1=CC(N)C1 → N#CC1=CC([NH3+])[CH-]1: 64.0 ± 0.5, 68.1 ± 0.5
CS(=O)(=O)C1C=C(C(F)F)C1 → C=S(=O)(O)C1C=C(C(F)F)C1: 45.2 ± 0.8, 62.4 ± 0.8
N=C(NN)C1=C(Cl)N=CC1 → N=C([N-]N)C1CC=[N+]=C1Cl: 36.5 ± 2.1, 65.8 ± 0.7
NC1C=CC1 → [NH3+]C1C=C[CH-]1: 67.2 ± 0.3, 70.0 ± 0.3
CC1=CC(C)=C(O)CCC1 → CC1=CC(C)C(=O)CCC1: -7.4 ± 0.4, 61.2 ± 0.4
FCC(F)=C=S → F/C=C(\F)C=S: -10.0 ± 0.4, 53.8 ± 0.4